Calculated reactions (electronic energies, gas phase; closed-shell steps only)

# NN1CN2CC12N
  C=NC/C(N)=N/N   barrier 58 ± 2 kJ/mol
  N=C1CNCN1N   barrier 249 ± 2 kJ/mol

---

# CC[C@](O)(S)[C@](N)(F)C(=S)Cl
  CCC(O)=S.N/C(F)=C(/S)Cl   barrier 146 ± 3 kJ/mol
  CCC(=O)S.N/C(F)=C(/S)Cl   barrier 149 ± 3 kJ/mol
  CCC(=S)C(N)(F)C(=S)Cl.O   barrier 178 ± 3 kJ/mol  (loss of water)
  CC[C@]1(O)SC(=S)[C@@]1(N)F.Cl   barrier 185 ± 3 kJ/mol  (loss of hydrogen chloride)
  CCC(=O)C(N)(F)C(=S)Cl.S   barrier 227 ± 3 kJ/mol  (loss of hydrogen sulfide)
  CCC(O)(S)C(=N)C(=S)Cl.F   barrier 238 ± 3 kJ/mol  (loss of hydrogen fluoride)

---

# CN/C(C)=N/COO
  C/N=C(\C)NCOO   barrier 192 ± 2 kJ/mol  ([1,3] hydrogen shift)
  CN/C(C)=N/C=O.O   barrier 202 ± 9 kJ/mol  (loss of water)
  C=NC(=C)NC.OO   barrier 236 ± 2 kJ/mol
  CC1=NCOO1.CN   barrier 253 ± 2 kJ/mol  (loss of methylamine)
  CC(=N)N(C)COO   barrier 323 ± 2 kJ/mol  ([1,3] shift of a group)

---

# COCCOP(C)(=O)OC
  COCCOP1(C)(O)CO1   barrier 285 ± 3 kJ/mol
  C=P(O)(OC)OCCOC   barrier 288 ± 3 kJ/mol  ([1,3] hydrogen shift)
  COP1(C)(OC)OCCO1   barrier 334 ± 3 kJ/mol
  COCC=O.CO[PH](C)=O   barrier 407 ± 3 kJ/mol
  C=O.COCCO[PH](C)=O   barrier 422 ± 3 kJ/mol  (loss of formaldehyde)
  CO[PH]1(C)OCCOCO1   barrier 489 ± 3 kJ/mol